Substituent effects on [R]CC(=O)O[O-], computed (electronic energies, gas phase; closed-shell steps only; lowest routes found; machine-learned potential, ±4 kJ/mol)

R = 4-cyanophenyl: N#Cc1ccc(CC(=O)O[O-])cc1 → N#Cc1ccc(COC(=O)[O-])cc1

| R | barrier relative to R = H (kJ/mol) | reaction energy (kJ/mol) |
|---|---|---|
| nitro | -79 | -376 |
| 4-cyanophenyl | -31 | -314 |
| 4-aminophenyl | -31 | -318 |
| phenyl | -31 | -317 |
| methoxycarbonyl | -31 | -321 |
| 4-pyridyl | -31 | -316 |
| 4-methoxyphenyl | -30 | -318 |
| 4-fluorophenyl | -26 | -316 |
| fluoromethyl | -10 | -328 |
| H | 0 | -312 |
| trifluoromethyl | 2 | -324 |
(R = H: 294 kJ/mol)